Lowest calculated barriers found (gas phase, electronic energies; products apart; closed-shell steps only; machine-learned potential)

C#C[C@@]1(SC)N=CO[C@H]1Br
→ C=C=C1N=COC1Br.C=S: activation energy 40.5 ± 0.7 kcal/mol, ΔE = 20.6 ± 0.7 kcal/mol
→ C#CC1=NCOC1Br.C=S: activation energy 46.3 ± 0.7 kcal/mol, ΔE = 26.4 ± 0.7 kcal/mol

CCC(N)(O)CBr
→ CCC(=O)CBr.N: activation energy 39.0 ± 0.5 kcal/mol, ΔE = 10.3 ± 0.5 kcal/mol
→ CCC(=N)CBr.O: activation energy 53.3 ± 0.5 kcal/mol, ΔE = 14.3 ± 0.5 kcal/mol
→ CC/C(N)=C/Br.O: activation energy 55.2 ± 0.5 kcal/mol, ΔE = 14.5 ± 0.5 kcal/mol
→ C/C=C(/N)CBr.O: activation energy 59.2 ± 0.5 kcal/mol, ΔE = 16.1 ± 0.5 kcal/mol
→ CC/C(N)=C\Br.O: activation energy 60.8 ± 0.5 kcal/mol, ΔE = 17.9 ± 0.5 kcal/mol
→ CBr.CCC(N)=O: activation energy 68.6 ± 0.5 kcal/mol, ΔE = -0.4 ± 0.5 kcal/mol
→ CC.NC(=O)CBr: activation energy 79.3 ± 0.5 kcal/mol, ΔE = 0.1 ± 0.5 kcal/mol
→ CBr.CCC(=N)O: activation energy 79.7 ± 0.5 kcal/mol, ΔE = 10.8 ± 0.5 kcal/mol
→ CC.N=C(O)CBr: activation energy 100.8 ± 0.5 kcal/mol, ΔE = 12.2 ± 0.5 kcal/mol

N#CC#COC(O)CN
→ N#CC=C=O.NCC=O: activation energy 21.1 ± 0.6 kcal/mol, ΔE = -12.0 ± 0.6 kcal/mol
→ N#CC#CO.NCC=O: activation energy 40.2 ± 0.6 kcal/mol, ΔE = 17.9 ± 0.6 kcal/mol

CC(=O)NCC(N)(O)S
→ CC(=O)NCC([NH3+])(O)[S-]: activation energy 26.4 ± 0.6 kcal/mol, ΔE = 7.8 ± 0.6 kcal/mol
→ CC(=O)NCC(N)=S.O: activation energy 33.7 ± 0.6 kcal/mol, ΔE = -1.9 ± 0.6 kcal/mol
→ C[C@@]1(O)NC[C@@](N)(S)O1: activation energy 39.2 ± 0.6 kcal/mol, ΔE = 11.4 ± 0.7 kcal/mol
→ CC(=O)NCC(=O)S.N: activation energy 46.6 ± 0.6 kcal/mol, ΔE = 5.1 ± 0.6 kcal/mol
→ C/C(O)=N\CC(N)(O)S: activation energy 51.2 ± 0.7 kcal/mol, ΔE = 13.4 ± 0.6 kcal/mol
→ CC(=O)NCC(=N)S.O: activation energy 52.9 ± 0.6 kcal/mol, ΔE = 11.1 ± 0.6 kcal/mol

C[C@@H]1C(=C=C=O)OC[C@@H]1C
→ C=CC(C)COC#CC=O: activation energy 68.2 ± 0.4 kcal/mol, ΔE = 41.5 ± 0.4 kcal/mol
→ C=CCO/C(C=C=O)=C/C: activation energy 73.4 ± 0.5 kcal/mol, ΔE = 17.9 ± 0.4 kcal/mol
→ C/C=C1\OCC(C)C1=C=O: activation energy 78.7 ± 2.0 kcal/mol, ΔE = -2.9 ± 0.4 kcal/mol
→ C=C(C)C(C)C(O)=C=C=O: activation energy 81.4 ± 0.4 kcal/mol, ΔE = 7.6 ± 0.4 kcal/mol
→ CC1=C(C#CO)OCC1C: activation energy 82.3 ± 0.4 kcal/mol, ΔE = 25.9 ± 0.4 kcal/mol
→ C=CC(C)COC=C=C=O: activation energy 90.5 ± 2.0 kcal/mol, ΔE = 23.3 ± 0.4 kcal/mol

C[C@@H](Cl)ON(Cl)SN1N[C@@H]1O
→ CC(Cl)ON(Cl)S#N.N=CO: activation energy 16.2 ± 0.8 kcal/mol, ΔE = -8.1 ± 0.8 kcal/mol
→ CC(Cl)ON(Cl)S/[N+]([NH-])=C/O: activation energy 45.5 ± 0.8 kcal/mol, ΔE = 3.5 ± 0.8 kcal/mol
→ CC(Cl)ON(Cl)SN(N)C=O: activation energy 47.1 ± 0.8 kcal/mol, ΔE = -33.1 ± 0.8 kcal/mol

CC12N=C1/C2=C/N
→ [C-]#[N+]C(C)=C=CN: activation energy 4.4 ± 0.5 kcal/mol, ΔE = -37.9 ± 0.5 kcal/mol

CC(N)(O)C=O
→ CC(=O)C=O.N: activation energy 39.7 ± 0.4 kcal/mol, ΔE = 12.7 ± 0.4 kcal/mol
→ C[C@@]1(N)O[C@H]1O: activation energy 54.9 ± 0.5 kcal/mol, ΔE = 16.6 ± 0.4 kcal/mol
→ CC(=N)C=O.O: activation energy 58.9 ± 0.4 kcal/mol, ΔE = 13.1 ± 0.4 kcal/mol
→ C[C@@]1(O)N[C@H]1O: activation energy 63.4 ± 0.4 kcal/mol, ΔE = 22.0 ± 0.4 kcal/mol
→ C[C]N.O.[C-]#[O+]: activation energy 69.6 ± 0.4 kcal/mol, ΔE = 50.9 ± 0.4 kcal/mol

COP(OC)OC[SiH3]
→ CO[SiH2]COPOC: activation energy 51.9 ± 0.6 kcal/mol, ΔE = -5.3 ± 0.6 kcal/mol
→ COP(OC)O[SiH2]C: activation energy 59.5 ± 0.6 kcal/mol, ΔE = -52.4 ± 0.6 kcal/mol
→ C=[SiH2].COP(O)OC: activation energy 72.4 ± 0.6 kcal/mol, ΔE = 26.9 ± 0.6 kcal/mol
→ C=O.COPOC[SiH3]: activation energy 74.7 ± 0.6 kcal/mol, ΔE = 42.5 ± 0.6 kcal/mol
→ COP(OC)OC=[SiH2].[H][H]: activation energy 90.2 ± 0.6 kcal/mol, ΔE = 54.5 ± 0.6 kcal/mol

CC#CCC(N)(O)c1ccco1
→ CC#CCC(=O)c1ccco1.N: activation energy 41.5 ± 0.8 kcal/mol, ΔE = 7.3 ± 0.8 kcal/mol
→ C=C=CC.N=C(O)c1ccco1: activation energy 48.4 ± 0.8 kcal/mol, ΔE = 11.2 ± 0.8 kcal/mol
→ CC#CCC(=N)c1ccco1.O: activation energy 52.9 ± 0.8 kcal/mol, ΔE = 9.7 ± 0.8 kcal/mol
→ CC#CCC(N)=O.c1ccoc1: activation energy 67.2 ± 0.8 kcal/mol, ΔE = -0.4 ± 0.8 kcal/mol
→ CC1=C=C[C@@](N)(O)[C@@H]2OC=C[C@@H]12: activation energy 85.2 ± 0.8 kcal/mol, ΔE = 33.7 ± 0.8 kcal/mol

CCC(N)(O)c1ccc(OC)cc1
→ CCC(=O)c1ccc(OC)cc1.N: activation energy 44.2 ± 0.9 kcal/mol, ΔE = 3.8 ± 0.9 kcal/mol
→ CCC(=N)c1ccc(OC)cc1.O: activation energy 52.1 ± 0.9 kcal/mol, ΔE = 10.1 ± 0.9 kcal/mol
→ C/C=C(\N)c1ccc(OC)cc1.O: activation energy 55.1 ± 0.9 kcal/mol, ΔE = 12.3 ± 0.9 kcal/mol
→ CC.COc1ccc(C(=N)O)cc1: activation energy 97.9 ± 0.9 kcal/mol, ΔE = 7.5 ± 0.9 kcal/mol

CS(=O)CC(N)(O)C(F)(F)F
→ NC(=O)C(F)(F)F.[CH2-][S+](C)O: activation energy 40.9 ± 0.8 kcal/mol, ΔE = 34.0 ± 0.8 kcal/mol
→ C[S+](O)[CH-]C(N)(O)C(F)(F)F: activation energy 53.0 ± 0.8 kcal/mol, ΔE = 28.4 ± 0.8 kcal/mol
→ [CH2-][S+](O)CC(N)(O)C(F)(F)F: activation energy 55.3 ± 0.8 kcal/mol, ΔE = 31.0 ± 0.8 kcal/mol
→ N=C(O)C(F)(F)F.[CH2-][S+](C)O: activation energy 57.8 ± 0.8 kcal/mol, ΔE = 45.6 ± 0.8 kcal/mol
→ CS(=O)CC(=N)C(F)(F)F.O: activation energy 58.5 ± 0.8 kcal/mol, ΔE = 19.2 ± 0.8 kcal/mol